Calculated reactions, lowest barriers found (gas phase, no zero-point energy; reactants and products apart; closed-shell steps only)

reactant: CC1(S)C=C1.C[C@H]1N[C@@H]1O
product: C[C@H]1N[C@@H]1O[C@@H]1C[C@]1(C)S
barrier: 42.7 ± 0.7 kcal/mol
reaction energy: -39.3 ± 0.7 kcal/mol

reactant: OCC1=NCCCC1F
product: F[C@H]1CCCN[C@@]12CO2
barrier: 46.3 ± 0.6 kcal/mol
reaction energy: 17.1 ± 0.6 kcal/mol

reactant: OCC1=NCCCC1F
product: F.OCC1=CCCC=N1
barrier: 71.6 ± 0.7 kcal/mol
reaction energy: 12.4 ± 0.6 kcal/mol

reactant: OCC1=NCCCC1F
product: C=C1N=CCCC1F.O
barrier: 94.0 ± 0.7 kcal/mol
reaction energy: 11.3 ± 0.6 kcal/mol

reactant: OCC1=NCCCC1F
product: C=O.FC1C=NCCC1
barrier: 101.3 ± 0.6 kcal/mol
reaction energy: 25.5 ± 0.6 kcal/mol

reactant: C=C(Cl)/C(C)=C(/CC)OC=N
product: CCC(=O)/C(C)=C(/Cl)CC=N
barrier: 38.0 ± 0.8 kcal/mol
reaction energy: -12.2 ± 0.8 kcal/mol

reactant: C=C(Cl)/C(C)=C(/CC)OC=N
product: C#N.C=C(Cl)C(C)C(=O)CC
barrier: 39.7 ± 0.8 kcal/mol
reaction energy: -2.3 ± 0.8 kcal/mol

reactant: CCC1NCC=C1Cl
product: C=C.ClC1=CNCC1
barrier: 61.6 ± 0.6 kcal/mol
reaction energy: 26.2 ± 0.6 kcal/mol

reactant: CCC1NCC=C1Cl
product: CCC1(Cl)C=CCN1
barrier: 70.8 ± 0.6 kcal/mol
reaction energy: -7.2 ± 0.6 kcal/mol

reactant: CCC1NCC=C1Cl
product: C/C=C/C(Cl)=C\CN
barrier: 72.0 ± 0.6 kcal/mol
reaction energy: 8.8 ± 0.6 kcal/mol

reactant: CCC1NCC=C1Cl
product: CC/C=N/C/C=C/Cl
barrier: 75.2 ± 0.6 kcal/mol
reaction energy: 11.6 ± 0.6 kcal/mol

reactant: CCC1NCC=C1Cl
product: C[C@H]1[C@@H]2NCC[C@]12Cl
barrier: 81.1 ± 2.1 kcal/mol
reaction energy: 8.2 ± 0.6 kcal/mol

reactant: CCC1NCC=C1Cl
product: C=NC(CC)C(=C)Cl
barrier: 85.3 ± 0.6 kcal/mol
reaction energy: 13.1 ± 0.6 kcal/mol

reactant: CCC1NCC=C1Cl
product: CC.ClC1=CCN=C1
barrier: 101.1 ± 0.6 kcal/mol
reaction energy: 11.4 ± 0.6 kcal/mol

reactant: O=NS/N=C(/O)S
product: O=NSNC(=O)S
barrier: 31.2 ± 0.5 kcal/mol
reaction energy: -11.8 ± 0.5 kcal/mol

reactant: O=NS/N=C(/O)S
product: O=NC(O)(S)N=S
barrier: 34.2 ± 2.1 kcal/mol
reaction energy: 33.6 ± 2.1 kcal/mol

reactant: O=NS/N=C(/O)S
product: O=C=NSN=O.S
barrier: 47.2 ± 0.5 kcal/mol
reaction energy: 7.9 ± 0.5 kcal/mol

reactant: N=CC(N)CC(=N)N
product: NC1=CNC(N)(N)C1
barrier: 42.0 ± 0.6 kcal/mol
reaction energy: 0.5 ± 0.6 kcal/mol

reactant: N=CC(N)CC(=N)N
product: C=C(N)N.N=CC=N
barrier: 45.8 ± 0.6 kcal/mol
reaction energy: 31.1 ± 0.6 kcal/mol

reactant: N=CC(N)CC(=N)N
product: NC1=C[C@H](N)[C@H](N)N1
barrier: 50.9 ± 0.6 kcal/mol
reaction energy: 1.3 ± 0.6 kcal/mol

reactant: N=CC(N)CC(=N)N
product: NC1=N[C@H](N)[C@@H](N)C1
barrier: 52.8 ± 0.6 kcal/mol
reaction energy: -8.5 ± 0.6 kcal/mol

reactant: N=CC(N)CC(=N)N
product: N=C1C[C@H](N)[C@@H](N)N1
barrier: 58.8 ± 0.6 kcal/mol
reaction energy: -9.6 ± 0.6 kcal/mol

reactant: N=CC(N)CC(=N)N
product: NC1C=NC(N)(N)C1
barrier: 63.3 ± 0.6 kcal/mol
reaction energy: -2.2 ± 0.6 kcal/mol

reactant: N=CC(N)CC(=N)N
product: N.N#CCC(N)C=N
barrier: 65.5 ± 0.6 kcal/mol
reaction energy: 11.4 ± 0.6 kcal/mol

reactant: N=CC(N)CC(=N)N
product: C=C(N)N.N=C=CN
barrier: 77.1 ± 0.6 kcal/mol
reaction energy: 45.5 ± 0.6 kcal/mol

reactant: N=CC(N)CC(=N)N
product: C=N.N=CCC(=N)N
barrier: 85.5 ± 2.1 kcal/mol
reaction energy: 26.2 ± 0.6 kcal/mol

reactant: N=CC(N)CC(=N)N
product: CC(=N)N.N=CC=N
barrier: 105.8 ± 0.6 kcal/mol
reaction energy: 21.6 ± 0.6 kcal/mol

reactant: OP1CCOC2=C1PC2
product: C=C1OCCP(O)C1=P
barrier: 31.9 ± 0.6 kcal/mol
reaction energy: 9.9 ± 0.6 kcal/mol

reactant: OP1CCOC2=C1PC2
product: C=C.O=C1CP/C1=P\O
barrier: 41.6 ± 0.6 kcal/mol
reaction energy: 28.9 ± 0.6 kcal/mol

reactant: OP1CCOC2=C1PC2
product: C=CP(O)C1PCC1=O
barrier: 70.1 ± 0.6 kcal/mol
reaction energy: 2.4 ± 0.6 kcal/mol

reactant: OP1CCOC2=C1PC2
product: CCOC1=C(P=O)PC1
barrier: 74.2 ± 0.6 kcal/mol
reaction energy: 11.8 ± 0.6 kcal/mol

reactant: OP1CCOC2=C1PC2
product: OP1CCOC2CP=C21
barrier: 90.0 ± 2.2 kcal/mol
reaction energy: 7.2 ± 0.6 kcal/mol

reactant: CCC/C(=C\N)C(C)CN
product: C=C(C=N)C(C)CN.CC
barrier: 68.2 ± 0.7 kcal/mol
reaction energy: 16.8 ± 0.7 kcal/mol

reactant: CCC/C(=C\N)C(C)CN
product: C=N.CCC/C(=C\N)CC
barrier: 105.4 ± 0.7 kcal/mol
reaction energy: 21.7 ± 0.7 kcal/mol

reactant: C/C=C1\CC1SC
product: C=C/C(C)=C\SC
barrier: 53.4 ± 2.1 kcal/mol
reaction energy: -21.0 ± 0.5 kcal/mol

reactant: C/C=C1\CC1SC
product: C=S.CCC1=CC1
barrier: 55.9 ± 0.5 kcal/mol
reaction energy: 41.2 ± 0.5 kcal/mol

reactant: CC[C@H]1O[C@H](C)C/C1=C/O
product: CC/C=C(/C=O)CC(C)O
barrier: 51.6 ± 0.4 kcal/mol
reaction energy: -3.6 ± 0.4 kcal/mol

reactant: CC[C@H]1O[C@H](C)C/C1=C/O
product: CC.CC1CC(C=O)=CO1
barrier: 59.4 ± 0.4 kcal/mol
reaction energy: 6.7 ± 0.4 kcal/mol

reactant: CCCC(C)(BCO)C#CN
product: CCCC1(C)BCOC(N)=C1
barrier: 74.5 ± 0.8 kcal/mol
reaction energy: -34.4 ± 0.8 kcal/mol

reactant: C=C=C(OC=C)C(CS)O[SiH3]
product: O=CCCC#CC(CS)O[SiH3]
barrier: 31.4 ± 0.8 kcal/mol
reaction energy: -18.7 ± 0.8 kcal/mol

reactant: C=C=C(OC=C)C(CS)O[SiH3]
product: C=COC1=CCSCC1O[SiH3]
barrier: 36.4 ± 2.1 kcal/mol
reaction energy: -32.7 ± 0.8 kcal/mol

reactant: C=C=C(OC=C)C(CS)O[SiH3]
product: C=C=O.CC#CC(CS)O[SiH3]
barrier: 54.1 ± 0.8 kcal/mol
reaction energy: 3.6 ± 0.8 kcal/mol

reactant: C=C=C(OC=C)C(CS)O[SiH3]
product: C=CO[C@H]1C(=C)SC[C@H]1O[SiH3]
barrier: 56.6 ± 2.2 kcal/mol
reaction energy: -33.0 ± 0.8 kcal/mol